Computed reactions, easiest found (electronic energies, gas phase; reactants and products apart; closed-shell steps only; from a machine-learned potential)

reaction, barrier, reaction energy (kJ/mol)
CC#C/C(F)=N/C1=NCC=N1 -> C=C=C=C(F)NC1=NCC=N1 | 241 ± 3 | 49 ± 3
CS/C=C(\N)Br.N#C[C@H]1C[C@@H]1O -> CS[C@@H](/N=C/[C@H]1C[C@@H]1O)C(=N)Br | 202 ± 4 | -15 ± 4
CO[C@H](C)[C@H]1C[C@H]1OC -> CO/C(C)=C/C(C)OC | 316 ± 9 | -58 ± 2
CC(=N)C1=NC=CC1 -> CC(=N)C1C=CC=N1 | 124 ± 2 | 21 ± 2
CC(=N)C1=NC=CC1 -> CC(=N)C1=CCC=N1 | 127 ± 2 | 3 ± 2
CC(=N)C1=NC=CC1 -> C.N#CC1=NC=CC1 | 455 ± 3 | 48 ± 2